Loss of ammonia, calculated barrier (electronic energies, gas phase; closed-shell steps only)

barrier in kJ/mol
C#C[C@@]1(CS)C=C[C@H]1SN | C#CC1(CS)C=CC1=S.N | 215 ± 3
CC1C(O)=CN1N | CC1=C(O)C=N1.N | 240 ± 9
C=C(CC)C(C)C(N)N | C=C(CC)C(C)C=N.N | 246 ± 3
CC1=NCC(N)C1 | CC1=NCC=C1.N | 248 ± 2
C/C(N)=C(\CF)C(C)(N)CCl | C=C(CCl)/C(CF)=C(/C)N.N | 305 ± 3
NCC(O)(O)C(F)(F)F | N.O=C(O)CC(F)(F)F | 309 ± 3